Isomers, calculated energies in kJ/mol (gas phase, no zero-point energy; best shapes found; ±2 kJ/mol)

| isomer | energy |
|---|---|
| C/C(N)=C/CN(N)S | 0 |
| C[C@@H](N)[C@@H]1CN(N)S1 | 18 |
| C/C(N)=C/CN([NH3+])[S-] | 90 |

---

| isomer | energy |
|---|---|
| CC=C=CNCC=O | 0 |
| CC#CC1NCCO1 | 2 |
| CC#C/C=N/CCO | 10 |
| C=CNC(O)C#CC | 15 |
| C/C=C1\C2OCCN12 | 27 |
| CC1=C=CNCCO1 | 31 |
| C=C=C=COCCN | 83 |

---

| isomer | energy |
|---|---|
| C=CC(=S)OC(N)NN | 0 |
| C/C=C(/[S-])O/C(N)=[NH+]/N | 12 |
| NC1N[NH2+]CC=C([S-])O1 | 137 |

---

| isomer | energy |
|---|---|
| C/C(F)=N/CSC=O | 0 |
| C/C(F)=N\CSC=O | 5 |
| C=C(F)N1CSCO1 | 225 |